Computed reactions and their energies (electronic energies, gas phase; relative to separate molecules; ±4 kJ/mol)

# FC1C=C(Cl)S1.N=C(O)CCS
* O=C(CCS)N[C@@H]1[C@@H](Cl)S[C@H]1F, ΔE = -158 kJ/mol  (addition)
* O/C(=C/CS)N[C@H]1[C@@H](F)S[C@@H]1Cl, ΔE = -51 kJ/mol  (addition)
* N=C(CCS)O[C@@H]1[C@@H](Cl)S[C@H]1F, ΔE = -83 kJ/mol  (addition)